Easiest reactions found, calculated (gas phase, no zero-point energy; products apart; closed-shell steps only; machine-learned potential)

From N#CCC(=N)C1CC1

| product | barrier (eV) | reaction energy (eV) |
|---|---|---|
| N#C/C=C(/N)C1CC1 | 2.44 ± 0.02 | -0.15 ± 0.02 |
| C=C/C=C(\N)CC#N | 2.99 ± 0.09 | -0.34 ± 0.02 |
| N=C(C1CC1)C1C=N1 | 3.55 ± 0.09 | 1.75 ± 0.02 |
| CC#N.N#CC1CC1 | 4.02 ± 0.02 | 0.16 ± 0.02 |
| C1CC1.N#CCC#N | 4.03 ± 0.02 | 0.67 ± 0.02 |